Calculated reactions (electronic energies, gas phase; relative to separate molecules; closed-shell steps only; ±0.7 kcal/mol)

product, barrier (kcal/mol)

Reactions of CN(C=S)SS.SC1=CCBO1
CN(SS)C(S)SC1=CCBO1	30


Reactions of C=CN(C)OC.NPC(O)(F)S
CON(C)[C@@H](C)S[C@@](O)(F)PN	20
CON(C)CCSC(O)(F)PN	60


Reactions of CC(=N)/C(C)=C1\[C]O1
CC(=N)C(C)=C=C=O	40
C/C=C1/[C]O1.CC#N	101
C.C/C(C#N)=C1/[C]O1	103


Reactions of CC[C@@H](CN)[C@@H](C)[C@H](C)N
C=N.CCC[C@@H](C)[C@H](C)N	103